Calculated reactions, lowest barriers found (electronic energies, gas phase; products apart; from a machine-learned potential, ±0.5 kcal/mol)

# C=CC1=CC1O
1. CC=C=CC=O; barrier 32 kcal/mol, ΔE -28 kcal/mol
2. C=C/C=C/C=O; barrier 37 kcal/mol, ΔE -39 kcal/mol
3. C=CC(=C)C=O; barrier 39 kcal/mol, ΔE -38 kcal/mol
4. OCC=C1C=C1; barrier 69 kcal/mol, ΔE +12 kcal/mol
5. C=C=C1C=C1.O; barrier 76 kcal/mol, ΔE +38 kcal/mol